O/C=C/S with 10 partners: lowest computed barriers found (electronic energies, gas phase; reactants and products apart; closed-shell steps only)

barrier and reaction energy in eV
methylborane → C[BH-]1[SH+]C1CO   -0.20 ± 0.02   -1.59 ± 0.02
dimethylborane → CB(C)C(O)CS   0.37 ± 0.02   -1.20 ± 0.02
formonitrile oxide → O[C@H]1ON=C[C@@H]1S   0.56 ± 0.02   -2.15 ± 0.02
vinyl alcohol → C[C@H](O)[C@H](O)C=S   0.85 ± 0.02   -1.11 ± 0.02
cyclopentadiene → O[C@H]1[C@H](S)[C@@H]2C=C[C@H]1C2   0.94 ± 0.03   -1.13 ± 0.03
imidazole → O[C@H](C=S)[C@H]1CNC=N1   1.22 ± 0.03   -0.27 ± 0.03
phenol → O=C1C=CC=C[C@H]1[C@@H](O)CS   1.32 ± 0.03   -0.34 ± 0.03
phosphine → OC(P)CS   1.94 ± 0.02   -0.88 ± 0.02
hydroxylamine → N[C@H](O)[C@H](O)S   1.98 ± 0.09   -2.62 ± 0.02
trimethylphosphine → C.CP(C)O/C=C/S   3.19 ± 0.02   -0.45 ± 0.02